Calculated start, saddle point and product (gas phase, electronic energies; machine-learned potential, ±0.6 kcal/mol)

CC#CN(CO)CO → C=O.CC=C=NCO (loss of formaldehyde)

Start (Å)
C -1.371 -2.742 1.012
C -0.973 -1.412 0.556
C -0.663 -0.316 0.158
N -0.319 0.931 -0.267
C 0.106 1.031 -1.651
O 1.284 0.327 -1.958
C 0.479 1.679 0.673
O 1.817 1.215 0.792
H -1.100 -2.882 2.057
H -2.445 -2.887 0.920
H -0.869 -3.513 0.429
H -0.672 0.615 -2.281
H 0.218 2.099 -1.860
H 1.962 0.631 -1.347
H -0.025 1.655 1.637
H 0.557 2.703 0.318
H 1.784 0.339 1.187

Saddle point (Å), 41 kcal/mol above the start
C -0.598 -2.581 1.217
C -0.324 -1.257 0.617
C -0.800 -0.287 -0.041
N -0.729 0.946 -0.397
C -0.260 1.201 -1.767
O 0.897 0.486 -2.102
C 0.493 1.571 0.783
O 1.374 0.666 1.025
H -0.277 -2.593 2.256
H -1.659 -2.815 1.181
H -0.050 -3.361 0.692
H -1.032 0.902 -2.470
H -0.105 2.278 -1.837
H 1.537 0.588 -1.387
H -0.194 1.856 1.584
H 0.802 2.399 0.140
H 0.693 -0.531 0.883

Product (Å), 6 kcal/mol from the start
C -0.650 -2.538 1.074
C -0.037 -1.175 0.927
C -0.510 -0.246 0.133
N -0.964 0.669 -0.546
C -0.503 0.856 -1.920
O 0.336 -0.143 -2.417
C 0.972 2.278 1.176
O 1.975 1.637 0.974
H -0.963 -2.713 2.104
H -1.522 -2.645 0.432
H 0.065 -3.316 0.808
H -1.381 0.872 -2.560
H -0.027 1.839 -1.950
H 1.141 -0.157 -1.892
H 0.297 2.048 2.013
H 0.685 3.120 0.531
H 0.852 -0.916 1.491

Changing bonds at start, saddle and product (Å; atoms numbered as listed): N4-C7 1.44, 1.81, 3.05; O8-H17 0.96, 1.38, 2.84; C2-H17 3.33, 1.28, 1.08